Calculated reactions (gas phase, electronic energies; closed-shell steps only)

C[C@@:3]1([C@H:2](Cl)C([SiH3])=[CH2:1])[CH2:4][O:5]1>>C[C:3]([CH2:4][CH2:1]/C([SiH3])=[CH:2]/Cl)=[O:5]
broken C2–C3, C4–O5; formed C1–C4
reaction energy -100 ± 3 kJ/mol   Ea = 244 ± 3 kJ/mol

C=C([C@@H](Cl)[C@:2]1(C)[CH2:3][O:4]1)[SiH3:1]>>C=C(C(Cl)[C:2](C)=[CH2:3])[SiH2:1][OH:4]
broken Si1–H5, C2–O4, C3–O4; formed Si1–O4, O4–H5
reaction energy -211 ± 3 kJ/mol   Ea = 247 ± 4 kJ/mol

C=C([C@@H](Cl)[C@:2]1(C)C[O:3]1)[SiH3:1]>>C=C1[C@@H](Cl)[C@H:2](C)C[O:3][SiH2:1]1
broken Si1–H4, C2–O3; formed Si1–O3, C2–H4
reaction energy -238 ± 3 kJ/mol   Ea = 263 ± 3 kJ/mol

C=C([SiH3])[C@@H:1](Cl)[C@:2]1(C)C[O:3]1>>C=C([SiH3])/[C:1](Cl)=[C:2](\C)C[OH:3]
broken C1–H4, C2–O3; formed O3–H4
reaction energy -34 ± 3 kJ/mol   Ea = 278 ± 3 kJ/mol

C=C([SiH3])[C@@H](Cl)[C@:1]1([CH3:2])C[O:3]1>>C=C([SiH3])C(Cl)[C:1](C[OH:3])=[CH2:2]
broken C1–O3, C2–H4; formed O3–H4
reaction energy -18 ± 3 kJ/mol   Ea = 279 ± 3 kJ/mol

[SiH3][C:2]([C@@H](Cl)[C@]1([CH3:3])CO1)=[CH2:1]>>[SiH3][C@@:2]1([CH3:1])[C@@H](Cl)[C@@]2(CO2)[CH2:3]1
broken C3–H4; formed C1–H4, C2–C3
reaction energy +19 ± 3 kJ/mol   Ea = 289 ± 9 kJ/mol